Isomers, calculated energies in eV (gas phase, electronic energies; best shapes found)

isomer,energy
C=NC(F)NC(C)=O,0.00
CC(=N)OC/C=N/F,2.34 ± 0.02
CC(=O)NC1CN1F,2.50 ± 0.02
C/C(O)=N\C1CN1F,2.98 ± 0.02

isomer,energy
C#C/C(C)=N\Br,0.00
C#CC/C=N/Br,0.18 ± 0.02
C#CC1CN1Br,1.05 ± 0.02

isomer,energy
O/C=C1\C=C([S-])N=[S+]1,0.00
O=C/C(S)=C\C1=NS1,0.13 ± 0.09
O[C@@H]1C(=S)[C@H]1N=C=S,0.17 ± 0.09
OC1S/C1=C\C1=NS1,0.69 ± 0.09
O[C@@H]1C(=S)[C@H]1C1=NS1,1.58 ± 0.09

isomer,energy
CC[C@@H]1C[C@H]2NC[C@@H](O1)O2,0.00
C/C=C/C[C@H]1NC[C@@H](O)O1,0.32 ± 0.03
CC[C@@H]1CC=NC[C@H](O)O1,0.42 ± 0.03
CC/C=C/[C@H]1NC[C@@H](O)O1,0.42 ± 0.03
CC[C@@H]1C[C@H](O)NC=CO1,0.52 ± 0.03
CC[C@@H](O)C[C@H]1NC=CO1,0.68 ± 0.03

isomer,energy
C=CC(/N=C\NC)=N\C,0.00
C=C/C(=N/C=N\C)NC,0.30 ± 0.03
C=C/C(=N/C=N)N(C)C,0.42 ± 0.03

isomer,energy
COC(CF)=C(N)N,0.00
CO/C(=C/F)C(N)N,0.39 ± 0.02
CO/C=C(/F)C(N)N,0.44 ± 0.02
C=[O+][C-](CF)C(N)N,2.27 ± 0.02

isomer,energy
N#C/C=C/CNCC#N,0.00
N#C/C=C\CNCC#N,0.04 ± 0.03
N#CCC1CN1CC#N,0.42 ± 0.03

isomer,energy
CC(=N)OC/N=C/CCl,0.00
C=NC(CCl)OC(C)=N,0.05 ± 0.03
CC(=O)NN1CC1CCl,0.85 ± 0.03
C=C(O)NN1CC1CCl,1.92 ± 0.03

isomer,energy
CC(=P)[C@H]1CCN[C@@H]1N,0.00
C[C@]1(P)NCC[C@H]1C=N,0.04 ± 0.03
C/C(P)=C\CC/N=C\N,0.25 ± 0.03
C[C@@]1(P)[C@H]2CCN1[C@@H]2N,1.00 ± 0.03

isomer,energy
C=C(/C=C\N=C=O)C(C)F,0.00
CC(=C=CN=C=O)C(C)F,0.57 ± 0.03
CC1=C(/C=N\C=O)C1(C)F,1.61 ± 0.03